Lowest calculated barriers found (electronic energies, gas phase; relative to separate molecules; products apart, ions in contact; closed-shell steps only; ±0.6 kcal/mol)

**COC1C=NPC1**

| product | barrier (kcal/mol) | reaction energy (kcal/mol) |
|---|---|---|
| C1=CNPC1.C=O | 55.0 | 10.6 |
| COC1C=[NH+][P-]C1 | 56.4 | 16.7 |
| C=C(CN=P)OC | 59.3 | 24.6 |
| COC1CN=PC1 | 64.9 | 0.3 |

**COC[O+]1CC1C1CCC1**

| product | barrier (kcal/mol) | reaction energy (kcal/mol) |
|---|---|---|
| C=O.C[O+]1CC1C1CCC1 | 61.6 | 9.0 |

**O=C1NNCC(Cl)(CCl)O1**

| product | barrier (kcal/mol) | reaction energy (kcal/mol) |
|---|---|---|
| Cl.O=C1NNC=C(CCl)O1 | 50.1 | 20.8 |
| OC1=NNCC(Cl)(CCl)O1 | 51.1 | 12.7 |
| Cl.O=C1NNC/C(=C\Cl)O1 | 59.5 | 21.0 |
| O=C(O)NNC/C(Cl)=C/Cl | 66.5 | 6.5 |
| O=C(O)NNC/C(Cl)=C\Cl | 77.1 | 7.5 |
| N=CC(Cl)(CCl)OC(=N)O | 83.0 | 7.2 |
| O[C@]12NN1C[C@@](Cl)(CCl)O2 | 85.8 | 31.2 |
| O=C(Cl)CNNC(=O)CCl | 98.5 | 2.6 |

**C1=NCN[SiH2]1.COC1BN1C**

| product | barrier (kcal/mol) | reaction energy (kcal/mol) |
|---|---|---|
| C.CO[C@H]1BN1[Si@H]1C=NCN1 | 81.9 | -38.2 |

**O=C(CF)C(O)B([O-])O**

| product | barrier (kcal/mol) | reaction energy (kcal/mol) |
|---|---|---|
| [O-]B(O)O/C(=C\O)CF | 33.7 | -18.9 |
| O=C(CF)C(O)=[B-](O)O | 55.6 | -1.2 |
| C=C=O.F.O=CB([O-])O | 64.7 | 5.6 |

**C/N=C1\COCCN1**

| product | barrier (kcal/mol) | reaction energy (kcal/mol) |
|---|---|---|
| CNC1=NCCOC1 | 43.1 | -4.0 |
| C=CN/C(CO)=N/C | 81.1 | 5.6 |
| C/N=C1\CO[CH-]C[NH2+]1 | 82.0 | 78.5 |
| C=NC(=C)NCCO | 88.7 | 13.1 |